Easiest calculated reactions found for C#CCC1C=CCC1, by partner (gas phase, electronic energies; relative to separate molecules; closed-shell steps only; machine-learned potential, ±3 kJ/mol)

- methylborane → C=C(BC)CC1C=CCC1 (barrier -5 kJ/mol, reaction energy -201 kJ/mol)
- formic acid → C#CC[C@H]1CC[C@H](OC=O)C1 (barrier 137 kJ/mol, reaction energy -68 kJ/mol)
- furan → C=C(CC1C=CCC1)c1ccco1 (barrier 330 kJ/mol, reaction energy -178 kJ/mol)
- hydrazine → C=C(CC1C=CCC1)NN (barrier 289 kJ/mol, reaction energy -153 kJ/mol)
- methanethiol → C=C(CC1C=CCC1)SC (barrier 213 kJ/mol, reaction energy -152 kJ/mol)
- 2-methoxybutadiene → C#CC[C@H]1CC[C@H]2CC=C(OC)C[C@@H]12 (barrier 115 kJ/mol, reaction energy -166 kJ/mol)